Computed activation energies (gas phase, electronic energies; relative to separate molecules; closed-shell steps only; ±0.04 eV)

**CC=C=C(C)CCNN**
* C/C=C/C1(C)CCNN1, barrier 2.44 eV


**CC1(O)BC1.CC1(P)NCS1**
* C=[NH+]C(C)(P)S[BH-]1CC1(C)O, barrier 1.19 eV


**N#CN(C(=O)O)c1ccncc1**
* N=C=Nc1ccncc1.O=C=O, barrier 1.73 eV  (loss of carbon dioxide)
* N#CNc1ccncc1.O=C=O, barrier 2.00 eV  (loss of carbon dioxide)
* N#C/N=C1\C=CN=CC1.O=C=O, barrier 2.00 eV  (loss of carbon dioxide)
* N#C/N=C1/C=CN=CC1.O=C=O, barrier 2.44 eV  (loss of carbon dioxide)